Calculated reactions, lowest barriers found (electronic energies, gas phase; reactants and products apart; closed-shell steps only)

Reactant: C=C=CNN.CC1(F)CN1O
Product: C=C1[C@@H](NN)N(O)C[C@@]1(C)F
Barrier: 199 ± 9 kJ/mol
Reaction energy: -257 ± 3 kJ/mol

Reactant: C=CC(P)OC.O=C(F)N1NN1
Product: CO/C(P)=C\CC(O)(F)N1NN1
Barrier: 140 ± 4 kJ/mol
Reaction energy: -67 ± 4 kJ/mol

Reactant: O=CB1CS1.O=c1oocc1Br
Product: O=CB1OO/C=C(/Br)C(=O)CS1
Barrier: 94 ± 4 kJ/mol
Reaction energy: -125 ± 4 kJ/mol

Reactant: O=CB1CS1.O=c1oocc1Br
Product: O=C[BH-](C=S)Oc1o[o+]cc1Br
Barrier: 186 ± 4 kJ/mol
Reaction energy: 10 ± 4 kJ/mol

Reactant: C[C@@]1(F)O[C@@H]1O
Product: CC(=O)C=O.F
Barrier: 96 ± 2 kJ/mol
Reaction energy: -23 ± 2 kJ/mol

Reactant: C[C@@]1(F)O[C@@H]1O
Product: CC(O)(F)C=O
Barrier: 135 ± 2 kJ/mol
Reaction energy: -70 ± 2 kJ/mol

Reactant: C[C@@]1(F)O[C@@H]1O
Product: C=C(F)C(O)O
Barrier: 274 ± 2 kJ/mol
Reaction energy: -10 ± 2 kJ/mol

Reactant: CC(C)(C)C(Cl)NN
Product: CC(C)(C)/C=N/N.Cl
Barrier: 78 ± 2 kJ/mol
Reaction energy: 50 ± 2 kJ/mol

Reactant: CC(C)(C)C(Cl)NN
Product: CC(NN)C(C)(C)Cl
Barrier: 255 ± 2 kJ/mol
Reaction energy: 16 ± 2 kJ/mol

Reactant: CC(C)(C)C(Cl)NN
Product: CC(C)(C)[C-](Cl)N[NH3+]
Barrier: 310 ± 2 kJ/mol
Reaction energy: 280 ± 2 kJ/mol

Reactant: O=C(F)C(=O)C12CN1O2
Product: C=NC(=O)C(=O)C(=O)F
Barrier: 51 ± 9 kJ/mol
Reaction energy: -290 ± 3 kJ/mol

Reactant: O=C(F)C(=O)C12CN1O2
Product: O=C(F)C12CN1O2.[C-]#[O+]
Barrier: 189 ± 3 kJ/mol
Reaction energy: -10 ± 3 kJ/mol

Reactant: COC#CC(=O)C(C)SN
Product: CC(=C=O)C(=O)C(C)SN
Barrier: 234 ± 9 kJ/mol
Reaction energy: -193 ± 3 kJ/mol

Reactant: CC[SiH](C)F.FS[C@]12C[C@H]1C2
Product: CC[Si@@](C)(F)S[C@]12C[C@H]1C2.F
Barrier: 251 ± 9 kJ/mol
Reaction energy: -189 ± 3 kJ/mol

Reactant: CC(=C=O)N(C)OC=O
Product: C/N=C(/C)C(=O)OC=O
Barrier: 80 ± 3 kJ/mol
Reaction energy: -207 ± 3 kJ/mol

Reactant: CC(=C=O)N(C)OC=O
Product: C/N=C(/C)C=O.O=C=O
Barrier: 82 ± 3 kJ/mol
Reaction energy: -248 ± 3 kJ/mol

Reactant: CCC1=C(F)S1
Product: CCC(F)=C=S
Barrier: 132 ± 2 kJ/mol
Reaction energy: -108 ± 2 kJ/mol

Reactant: CCC1=C(F)S1
Product: CC=C=C(F)S
Barrier: 153 ± 2 kJ/mol
Reaction energy: -75 ± 2 kJ/mol

Reactant: CCC1=C(F)S1
Product: CCC#CSF
Barrier: 232 ± 9 kJ/mol
Reaction energy: -39 ± 2 kJ/mol

Reactant: NCNC1=C=CCCC1
Product: C=N.N=C1C=CCCC1
Barrier: 92 ± 3 kJ/mol
Reaction energy: -84 ± 3 kJ/mol

Reactant: NCNC1=C=CCCC1
Product: NC/N=C1/C=CCCC1
Barrier: 131 ± 3 kJ/mol
Reaction energy: -163 ± 3 kJ/mol

Reactant: NCNC1=C=CCCC1
Product: [NH3+]C[N-]C1=C=CCCC1
Barrier: 195 ± 3 kJ/mol
Reaction energy: 161 ± 3 kJ/mol

Reactant: NCNC1=C=CCCC1
Product: C#CC(=C)NCN.C=C
Barrier: 225 ± 3 kJ/mol
Reaction energy: 116 ± 3 kJ/mol

Reactant: NCNC1=C=CCCC1
Product: C=NC1=C=CCCC1.N
Barrier: 234 ± 3 kJ/mol
Reaction energy: 78 ± 3 kJ/mol

Reactant: NCNC1=C=CCCC1
Product: C=N.NC1=C=CCCC1
Barrier: 287 ± 3 kJ/mol
Reaction energy: 94 ± 3 kJ/mol

Reactant: CC(C)=C1CC(O)CO1
Product: C=C(OCC=O)C(C)C
Barrier: 224 ± 2 kJ/mol
Reaction energy: 49 ± 2 kJ/mol

Reactant: CC(C)=C1CC(O)CO1
Product: CC(C)=C(C)OCC=O
Barrier: 379 ± 2 kJ/mol
Reaction energy: 59 ± 2 kJ/mol

Reactant: CC(C)=C1CC(O)CO1
Product: COC(CC=O)=C(C)C
Barrier: 381 ± 2 kJ/mol
Reaction energy: 59 ± 2 kJ/mol